Calculated relative energies of isomers, kcal/mol (electronic energies, gas phase; best shapes found; ±0.5 kcal/mol)

NOC(Br)CCO  0.0
NOCC(O)CBr  1.3
NOCC(Br)CO  2.1